Lowest calculated barriers found (gas phase, electronic energies; products apart)

C=C=C(O)C(N)(F)C=C
→ C=C1C[C@H]2[C@]1(O)[C@@]2(N)F: energy change 0.02 ± 0.03 eV; barrier 1.24 ± 0.03 eV
→ C=C=C(O)C(=N)C=C.F: energy change 0.23 ± 0.03 eV; barrier 1.81 ± 0.03 eV  (loss of hydrogen fluoride)
→ C/C=C(/N)F.C=C=C=O: energy change 0.80 ± 0.03 eV; barrier 2.09 ± 0.03 eV
→ C=CC(=O)C(N)(F)C=C: energy change -1.04 ± 0.03 eV; barrier 2.25 ± 0.03 eV  ([1,3] hydrogen shift)
→ C=CC(=N)F.CC#CO: energy change 0.90 ± 0.03 eV; barrier 2.35 ± 0.03 eV
→ C=C1CCC(N)(F)C1=O: energy change -2.01 ± 0.03 eV; barrier 2.81 ± 0.09 eV


C/N=C(\C)C(Cl)(C#N)OC
→ C=N/C(C)=C(/C#N)OC.Cl: energy change 0.55 ± 0.03 eV; barrier 2.32 ± 0.03 eV  (loss of hydrogen chloride)
→ C/N=C(\C)C(Cl)=C=N.C=O: energy change 1.48 ± 0.03 eV; barrier 2.83 ± 0.03 eV  (loss of formaldehyde)
→ C/N=C(\C)C1(Cl)[C]NCO1: energy change 1.22 ± 0.03 eV; barrier 3.52 ± 0.03 eV
→ C/N=C1\CC(=N)C1(Cl)OC: energy change 0.68 ± 0.03 eV; barrier 4.45 ± 0.03 eV